[R]CC(=O)CC(F)(F)F ([1,3] hydrogen shift): computed barriers for 5 substituents R (gas phase, electronic energies; closed-shell steps only; lowest routes found; ±0.03 eV)

R = cyano: N#CCC(=O)CC(F)(F)F → N#C/C=C(/O)CC(F)(F)F

| R | barrier (eV) | reaction energy (eV) |
|---|---|---|
| sulfooxy | 3.24 | +0.52 |
| hydroperoxy | 2.92 | +0.42 |
| cyano | 2.72 | +0.16 |
| chloro | 2.91 | +0.38 |
| H | 3.02 | +0.45 |